Easiest reactions found, calculated (gas phase, no zero-point energy; products apart; closed-shell steps only; machine-learned potential)

# C[C@@H](N)[C@]1(CCl)CO1
* C[C@@H](N)[C@H](C=O)CCl, ΔE -18.1 ± 0.6 kcal/mol, barrier 59.0 ± 2.1 kcal/mol
* C.N=CC1(CCl)CO1, ΔE +18.0 ± 0.6 kcal/mol, barrier 86.4 ± 2.1 kcal/mol  (loss of methane)

---

# N[C@@H]1C=N[C@@H](N)[C@@H]1O
* N.NC1=CN=CC1O, ΔE +15.7 ± 0.6 kcal/mol, barrier 50.5 ± 0.6 kcal/mol  (loss of ammonia)
* N/C=C/NC(N)C=O, ΔE +13.1 ± 0.6 kcal/mol, barrier 71.1 ± 0.6 kcal/mol
* N.NC1=NC=CC1O, ΔE +5.2 ± 0.6 kcal/mol, barrier 72.6 ± 0.6 kcal/mol  (loss of ammonia)
* N[C@@H]1N[C@H]2N[C@H]2[C@H]1O, ΔE +18.6 ± 0.6 kcal/mol, barrier 79.5 ± 0.6 kcal/mol
* N/C=N\CC(N)C=O, ΔE +0.1 ± 0.6 kcal/mol, barrier 87.3 ± 0.6 kcal/mol

---

# COC(N)(O)Cc1ccccc1
* CO.NC(=O)Cc1ccccc1, ΔE -0.2 ± 0.8 kcal/mol, barrier 36.2 ± 0.8 kcal/mol  (loss of methanol)
* CO.N=C(O)Cc1ccccc1, ΔE +10.7 ± 0.8 kcal/mol, barrier 50.7 ± 0.8 kcal/mol  (loss of methanol)
* CO.N/C(O)=C\c1ccccc1, ΔE +20.1 ± 0.8 kcal/mol, barrier 61.1 ± 0.8 kcal/mol  (loss of methanol)
* CO[C@@]1(O)CC2=CC=CC[C@@H]2N1, ΔE +23.8 ± 0.8 kcal/mol, barrier 87.1 ± 0.9 kcal/mol

---

# CC(N)(O)CO
* CC(=O)CO.N, ΔE +8.6 ± 0.4 kcal/mol, barrier 38.1 ± 0.4 kcal/mol  (loss of ammonia)
* CC(=N)CO.O, ΔE +12.3 ± 0.4 kcal/mol, barrier 51.5 ± 0.4 kcal/mol  (loss of water)
* CC([NH3+])(O)[CH-]O, ΔE +68.3 ± 0.4 kcal/mol, barrier 74.5 ± 0.4 kcal/mol  ([1,3] hydrogen shift)
* CC(=N)O.CO, ΔE +14.2 ± 0.4 kcal/mol, barrier 85.7 ± 2.0 kcal/mol  (loss of methanol)

---

# COP(OC)OCCC#N
* C=CC#N.COP(O)OC, ΔE +15.4 ± 0.7 kcal/mol, barrier 66.5 ± 0.7 kcal/mol
* C=O.COPOCCC#N, ΔE +43.1 ± 0.7 kcal/mol, barrier 72.2 ± 0.7 kcal/mol  (loss of formaldehyde)
* COPOC.N#CCC=O, ΔE +42.2 ± 0.7 kcal/mol, barrier 74.0 ± 0.7 kcal/mol
* COC1=NP(OC)OCC1, ΔE +1.7 ± 0.7 kcal/mol, barrier 85.6 ± 0.7 kcal/mol
* COP(OC)OCC=C=N, ΔE +28.5 ± 0.7 kcal/mol, barrier 95.1 ± 0.7 kcal/mol
* C=COP(OC)OC.[C-]#[NH+], ΔE +45.1 ± 0.7 kcal/mol, barrier 102.2 ± 2.1 kcal/mol
* C#N.C=COP(OC)OC, ΔE +29.9 ± 0.7 kcal/mol, barrier 107.8 ± 0.7 kcal/mol  (loss of hydrogen cyanide)

---

# CSC#CCCO
* C=C=CSC.C=O, ΔE +20.6 ± 0.5 kcal/mol, barrier 47.9 ± 0.5 kcal/mol  (loss of formaldehyde)
* CC(=C=S)CCO, ΔE -12.0 ± 0.5 kcal/mol, barrier 65.9 ± 2.1 kcal/mol  ([1,3] shift of a group)
* C=CC#CSC.O, ΔE +11.1 ± 0.5 kcal/mol, barrier 66.3 ± 0.5 kcal/mol  (loss of water)
* CS/C=C1\CCO1, ΔE -5.7 ± 0.5 kcal/mol, barrier 76.3 ± 0.5 kcal/mol
* C=O.CC#CSC, ΔE +19.2 ± 0.5 kcal/mol, barrier 93.8 ± 0.5 kcal/mol  (loss of formaldehyde)